Computed reactant, transition state and product (gas phase, no zero-point energy; ±0.8 kcal/mol)

C[C@]1(C=O)CC(=O)O[C@@]1(C)Br → Br.C=C1OC(=O)CC1(C)C=O (loss of hydrogen bromide)

20
reactant, positions in Å
C 0.4 -1.1 -1.1
C 0.5 0.1 -0.1
C 1.4 1.2 -0.7
O 1.5 1.4 -1.9
C 1.0 -0.4 1.2
C -0.2 -0.9 1.9
O -0.4 -1.6 2.8
O -1.3 -0.3 1.3
C -0.9 0.6 0.3
C -1.9 0.6 -0.8
Br -0.7 2.4 1.1
H 0.1 -0.8 -2.1
H 1.4 -1.5 -1.3
H -0.2 -1.9 -0.7
H 1.9 1.8 -0.0
H 1.5 0.4 1.8
H 1.8 -1.2 1.2
H -1.5 1.3 -1.6
H -2.1 -0.3 -1.2
H -2.8 1.1 -0.4

20
transition state, 36 kcal/mol above the reactant
C 0.8 -1.3 -1.2
C 0.5 -0.1 -0.2
C 1.1 1.2 -0.8
O 0.8 1.5 -1.9
C 0.9 -0.4 1.2
C -0.3 -1.0 1.9
O -0.4 -1.7 2.8
O -1.4 -0.7 1.0
C -1.0 -0.1 -0.0
C -1.9 0.7 -0.8
Br -0.7 2.7 1.3
H 0.4 -1.0 -2.2
H 1.9 -1.4 -1.2
H 0.4 -2.2 -0.8
H 1.7 1.8 -0.1
H 1.1 0.5 1.8
H 1.8 -1.1 1.3
H -1.6 1.0 -1.8
H -3.0 0.5 -0.6
H -1.6 1.7 -0.1

20
product, 17 kcal/mol relative to the reactant
C 0.7 -1.4 -1.3
C 0.5 -0.2 -0.4
C 1.0 1.1 -1.0
O 1.5 1.2 -2.1
C 1.0 -0.4 1.0
C -0.2 -0.9 1.8
O -0.3 -1.5 2.9
O -1.3 -0.6 1.1
C -1.0 -0.0 -0.1
C -1.9 0.5 -0.9
Br -0.9 2.9 2.1
H 0.3 -1.2 -2.3
H 1.8 -1.5 -1.4
H 0.3 -2.3 -0.9
H 1.0 2.0 -0.3
H 1.3 0.5 1.5
H 1.8 -1.1 1.1
H -1.6 1.0 -1.8
H -3.0 0.5 -0.6
H -1.5 2.2 1.0

Changing bonds at start, saddle and product (Å; atoms numbered as listed): C9-Br11 2.00, 3.12, 3.69; C10-H20 1.09, 1.23, 2.59; Br11-H20 2.91, 1.98, 1.42